Loss of ketene, calculated reaction energy (electronic energies, gas phase; products apart; closed-shell steps only; ±0.03 eV)

reaction energy in eV
CCC(CO)SC(C)=O | C=C=O.CCC(S)CO | 1.51
CC(=N)OCC=O | C=C=O.CC(N)=O | -0.02
CC(=O)NCC(=N)OCOC(F)(F)F | C=C=O.N=C(CN)OCOC(F)(F)F | 1.79
C#C[C@@H](C(C)=O)[C@@]1(O)CS1 | C=C=CC1(O)CS1.C=C=O | 1.20
CC(=N)OCOC(C)=O | C=C=O.CC(=N)OCO | 1.44
CP(C)CC(=N)OCC=O | C=C=O.CP(C)CC(N)=O | -0.06